Calculated reaction path (gas phase, electronic energies; ±0.6 kcal/mol)

CNC1=NOC(N)=CC1 → C/N=C1\CC=C(N)ON1 ([1,3] hydrogen shift)

Start (Å)
C -0.149 1.291 2.585
N -0.706 0.093 1.975
C -0.505 -0.115 0.621
N -1.526 -0.553 -0.024
O -1.348 -0.928 -1.372
C -0.091 -0.949 -1.890
N -0.130 -1.586 -3.125
C 0.991 -0.475 -1.270
C 0.869 0.137 0.084
H -0.387 1.280 3.644
H 0.935 1.287 2.490
H -0.533 2.216 2.148
H -1.676 -0.064 2.211
H 0.589 -1.269 -3.754
H -1.043 -1.528 -3.549
H 1.954 -0.560 -1.747
H 1.052 1.217 0.074
H 1.589 -0.289 0.789

Saddle point (Å), 47.0 kcal/mol above the start
C -0.212 1.222 2.786
N -0.762 0.247 1.863
C -0.333 0.132 0.623
N -1.438 -0.185 -0.066
O -1.318 -1.105 -1.153
C -0.119 -1.027 -1.788
N -0.178 -1.809 -2.937
C 0.957 -0.361 -1.344
C 0.999 0.309 -0.001
H -0.400 0.898 3.806
H 0.865 1.323 2.646
H -0.672 2.202 2.645
H -1.879 -0.180 1.175
H 0.606 -1.661 -3.550
H -1.055 -1.705 -3.423
H 1.843 -0.357 -1.961
H 1.218 1.379 -0.084
H 1.765 -0.118 0.651

Product (Å), +7.0 kcal/mol from the start
C 0.114 1.122 2.795
N -0.856 0.514 1.907
C -0.523 0.258 0.710
N -1.564 -0.107 -0.169
O -1.248 -1.269 -0.960
C -0.132 -1.043 -1.711
N -0.140 -1.888 -2.810
C 0.824 -0.192 -1.331
C 0.808 0.438 0.028
H -0.001 0.686 3.785
H 1.152 1.007 2.479
H -0.102 2.188 2.882
H -2.361 -0.410 0.379
H 0.662 -1.767 -3.405
H -1.004 -1.851 -3.328
H 1.657 -0.007 -1.993
H 1.011 1.510 -0.035
H 1.590 0.015 0.663

Bond lengths, start to saddle to product (Å; atoms in order): N2–H13 1.01, 1.38, 2.34; N4–H13 2.29, 1.32, 1.01